Lowest calculated barriers found (electronic energies, gas phase; relative to separate molecules; ±0.9 kcal/mol)

reaction, barrier, reaction energy (kcal/mol)
C/C=C(\C)SN.FC#CC12[CH-][S+]1O2>>C[C@@H]1C(F)=C=C2OS[C@H]2[C@@]1(C)SN,17.5,-37.3
C/C=C(\C)SN.FC#CC12[CH-][S+]1O2>>C[C@@H]1[C@@H]2SOC2=C=C(F)[C@@]1(C)SN,22.3,-33.3
C/C=C(\C)SN.FC#CC12[CH-][S+]1O2>>CC1C2[S+]3OC23[C-]=C(F)C1(C)SN,22.6,-37.5
C/C=C(\C)SN.FC#CC12[CH-][S+]1O2>>C=CC(C)(SN)/C(=C/F)C12[CH-][S+]1O2,28.1,-51.1